Lowest calculated barriers found (electronic energies, gas phase; reactants and products apart; closed-shell steps only; from a machine-learned potential)

Reactions of C/C=C(/O)OC(N)(O)CC
→ CCC(=O)O.CCC(N)=O: Ea = 56 ± 3 kJ/mol; ΔE -130 ± 3 kJ/mol
→ CCC(=N)O.CCC(=O)O: Ea = 92 ± 3 kJ/mol; ΔE -83 ± 3 kJ/mol
→ CC=C(O)O.CCC(=N)O: Ea = 126 ± 3 kJ/mol; ΔE 28 ± 3 kJ/mol

Reactions of CC(=N)C(=N)O.N=C1CN1O
→ CC(N)(NC1=CN1O)C(=N)O: Ea = 187 ± 3 kJ/mol; ΔE 19 ± 3 kJ/mol  (addition)

Reactions of CC/C(=C/C(C)O)OC(C)=S
→ C=C=S.CCC(=O)CC(C)O: Ea = 248 ± 3 kJ/mol; ΔE 72 ± 3 kJ/mol
→ C=C(CC)OC(C)=S.CC=O: Ea = 383 ± 3 kJ/mol; ΔE 69 ± 3 kJ/mol  (loss of acetaldehyde)

Reactions of C#C/C(F)=C(\CO)CC1=NC1
→ C=C=C(F)/C(=C/O)CC1=NC1: Ea = 192 ± 3 kJ/mol; ΔE -16 ± 3 kJ/mol  ([1,5] hydrogen shift)
→ C#C/C(F)=C1\COC2(CN2)C1: Ea = 197 ± 3 kJ/mol; ΔE -67 ± 3 kJ/mol
→ C=C1OCC(CC2=NC2)=C1F: Ea = 262 ± 3 kJ/mol; ΔE -122 ± 3 kJ/mol
→ C=C(CC1=NC1)C(F)=C=CO: Ea = 271 ± 3 kJ/mol; ΔE -13 ± 3 kJ/mol  ([1,5] shift of a group)
→ C=C=C(F)C1(CC2=NC2)CO1: Ea = 277 ± 9 kJ/mol; ΔE 61 ± 3 kJ/mol
→ FC1=C=COCC1CC1=NC1: Ea = 321 ± 3 kJ/mol; ΔE 46 ± 3 kJ/mol
→ C#C[C@H](F)[C@]1(CC2=NC2)CO1: Ea = 330 ± 3 kJ/mol; ΔE 61 ± 3 kJ/mol